Addition: 15 computed examples (gas phase, electronic energies; relative to separate molecules; closed-shell steps only; machine-learned potential)

reaction energy in eV
C/N=C/OC.C=CO → CNC(CC=O)OC: -0.77 ± 0.02
C/N=C/N(C)C.NO → CNC([NH2+][O-])N(C)C: +0.38 ± 0.02
C1=NN[SiH2]C1.C=CC(Cl)C=P → C=C[C@@H](Cl)[C@H](P)[Si@@H]1CC=NN1: -1.50 ± 0.03
C=COC.C=NC → C=NCCCOC: -0.93 ± 0.02
C/N=C/F.C=COC → C=NC(F)CCOC: -0.85 ± 0.02
C=CCCN=C.C=COC → C=NC/C=C/CC(C)OC: -0.98 ± 0.03
C=NCS(C)=O.c1c[nH]cn1 → CS(=O)/C=N/CC1CN=CN1: -0.13 ± 0.03
C=NCc1ccc(OC)cc1.O → COc1ccc(CNCO)cc1: -0.53 ± 0.04
C/N=C\C#N.c1cc[nH]c1 → C/N=C(\C#N)C1C=CCN1: -0.01 ± 0.03
C=NCc1cccs1.c1c[nH]cn1 → C=NCC1=CC[C@@H]([C@@H]2C=NC=N2)S1: +0.54 ± 0.04
N/C(F)=C/C=S.NC1CC1(F)F → N[C@@H](F)/C=C\SN[C@H]1CC1(F)F: -0.11 ± 0.04
C=NCC(=O)OC.c1ccoc1 → COC(=O)CNCc1ccco1: -1.03 ± 0.04
C=NCc1ccc(C(F)(F)F)cc1.O → C=NCC1=CC(O)C(C(F)(F)F)=CC1: +0.88 ± 0.04
C=NCC(C)C.c1c[nH]cn1 → CC(C)CNCC1N=C=CN1: +2.50 ± 0.03
C=NCO.O → CN(O)CO: +0.83 ± 0.02